Easiest reactions found, calculated (gas phase, electronic energies; relative to separate molecules; ±0.5 kcal/mol)

From C#CC/C=N/C.F
- C#CCC(F)NC: activation energy 29.6 kcal/mol, energy change -14.5 kcal/mol  (addition)
- C=C(F)C/C=N/C: activation energy 46.2 kcal/mol, energy change -27.5 kcal/mol  (addition)